Calculated reaction path (gas phase, no zero-point energy; ±0.6 kcal/mol)

OC=C=NC(O)=S → O/C=C1/N=C(O)S1 (ring closure (ring of 4))

10
reactant, positions in Å
O 0.4 -1.0 2.5
C -0.1 0.0 1.8
C 0.2 0.3 0.6
N 0.6 0.6 -0.6
C -0.1 0.0 -1.7
O -0.2 0.9 -2.7
S -0.7 -1.5 -1.7
H 0.7 -1.7 1.9
H -0.8 0.7 2.4
H 0.2 1.7 -2.4

10
transition state, 15 kcal/mol above the reactant
O -0.1 -1.4 2.3
C -0.1 -0.1 1.8
C 0.2 0.2 0.6
N 0.5 1.0 -0.5
C 0.1 0.3 -1.5
O -0.0 0.8 -2.7
S -0.3 -1.3 -1.2
H 0.1 -2.0 1.5
H -0.4 0.6 2.5
H 0.2 1.8 -2.6

10
product, -14 kcal/mol relative to the reactant
O -0.2 -1.4 2.3
C -0.0 -0.2 1.7
C -0.0 -0.1 0.4
N 0.2 1.1 -0.4
C 0.1 0.5 -1.5
O 0.2 0.9 -2.8
S -0.2 -1.2 -1.0
H -0.3 -2.1 1.7
H 0.1 0.6 2.3
H 0.3 1.9 -2.7

Changing bonds at start, saddle and product (Å; atoms numbered as listed): C3–S7 3.08, 2.43, 1.80


CSOC(=C=C(F)SF)SC → C=S.CSC(=O)/C=C(/F)SF

17
reactant, positions in Å
C -2.4 -1.0 -0.9
S -2.1 -0.4 0.8
O -0.9 0.6 0.5
C 0.4 0.0 0.3
C 1.0 0.2 -0.8
C 1.7 0.4 -2.0
F 1.6 -0.5 -3.0
S 2.9 1.6 -2.1
F 2.4 2.4 -3.4
S 1.0 -0.9 1.6
C 0.6 0.1 3.0
H -1.6 -1.5 -1.3
H -2.7 -0.2 -1.6
H -3.3 -1.7 -0.8
H -0.5 0.1 3.1
H 1.0 -0.3 3.9
H 0.9 1.1 2.9

17
transition state, 23 kcal/mol above the reactant
C -2.2 -0.8 -0.8
S -2.4 0.1 0.7
O -0.6 1.1 0.7
C 0.4 0.3 0.3
C 0.4 -0.1 -1.0
C 1.2 -0.0 -2.1
F 0.8 -0.6 -3.2
S 2.7 0.7 -2.1
F 2.6 1.7 -3.3
S 1.3 -0.5 1.5
C 0.6 0.1 3.0
H -1.0 -0.6 -1.1
H -2.7 -0.4 -1.7
H -2.2 -1.9 -0.7
H -0.5 -0.1 3.1
H 1.1 -0.3 3.9
H 0.7 1.2 3.1

17
product, -28 kcal/mol relative to the reactant
C -3.4 -2.1 -0.6
S -2.9 -1.4 0.7
O -0.9 1.3 0.8
C -0.1 0.6 0.3
C -0.0 0.3 -1.1
C 1.1 0.1 -1.7
F 1.1 -0.2 -3.0
S 2.8 0.2 -1.1
F 3.5 0.4 -2.5
S 1.3 -0.1 1.2
C 1.4 1.1 2.5
H -0.9 0.2 -1.7
H -4.5 -2.0 -0.9
H -2.8 -2.7 -1.3
H 0.4 1.4 2.8
H 2.0 0.7 3.4
H 2.0 2.0 2.2

Changing bonds at start, saddle and product (Å; atoms numbered as listed): C1–H12 1.09, 1.26, 3.56; S2–O3 1.68, 2.04, 3.34; C5–H12 3.11, 1.50, 1.08